Computed reactions, easiest found (gas phase, electronic energies; relative to separate molecules; products apart, ions in contact; closed-shell steps only)

{"reactant": "COCC(=O)F.N=C(O)CCO", "reactions_kcal_mol": [{"product": "COCC(O)(F)/N=C(\\O)CCO", "barrier": 28.9, "reaction_energy": -7.3, "error": 0.8, "type": "addition"}, {"product": "COC[C@](O)(F)[C@@H](O)CC(=N)O", "barrier": 85.6, "reaction_energy": -10.3, "error": 0.8, "type": "addition"}]}

* * *

{"reactant": "[BH3-]O/C(OCC(F)F)=[O+]\\C", "reactions_kcal_mol": [{"product": "BOC(OC)OCC(F)F", "barrier": 12.6, "reaction_energy": -21.8, "error": 0.7, "type": "[1,3] hydrogen shift"}, {"product": "BOC(=O)OCC(F)F.C", "barrier": 48.9, "reaction_energy": -38.8, "error": 0.7, "type": "loss of methane"}, {"product": "C=C(F)F.[BH3-][OH+]C(=O)OC", "barrier": 67.8, "reaction_energy": 22.5, "error": 0.7}, {"product": "B.COCC(F)F.O=C=O", "barrier": 70.3, "reaction_energy": 10.0, "error": 0.7}, {"product": "F.[BH3-]O/C(O/C=C/F)=[O+]\\C", "barrier": 74.7, "reaction_energy": 24.7, "error": 0.7, "type": "loss of hydrogen fluoride"}, {"product": "FC(F)COC1=[O+]C[BH2-]O1.[H][H]", "barrier": 80.1, "reaction_energy": 0.6, "error": 0.7, "type": "loss of hydrogen"}, {"product": "[BH3-][OH+]C1(OC)OCC1(F)F", "barrier": 92.5, "reaction_energy": 27.9, "error": 0.7}, {"product": "C=O.[BH3-]O/C(=[O+]\\C)C(F)F", "barrier": 109.7, "reaction_energy": 28.5, "error": 0.7, "type": "loss of formaldehyde"}]}

* * *

{"reactant": "C#CC(=C=O)C(Cl)(CC)OC", "reactions_kcal_mol": [{"product": "C#C/C(C=O)=C(\\Cl)CC.C=O", "barrier": 57.8, "reaction_energy": 13.0, "error": 0.8, "type": "loss of formaldehyde"}, {"product": "C/C=C(\\Cl)OC.C=C=C=C=O", "barrier": 67.6, "reaction_energy": 31.6, "error": 0.8}, {"product": "C#CC(=C=O)/C(Cl)=C/C.CO", "barrier": 76.0, "reaction_energy": 19.2, "error": 0.8, "type": "loss of methanol"}]}

* * *

{"reactant": "CC1=NC(F)N(N)CO1", "reactions_kcal_mol": [{"product": "C=[N+](N)C(F)/N=C(/C)[O-]", "barrier": 33.0, "reaction_energy": 21.5, "error": 0.6, "type": "ring opening"}, {"product": "C=C1N=CN(N)CO1.F", "barrier": 43.6, "reaction_energy": 21.7, "error": 0.7, "type": "loss of hydrogen fluoride"}, {"product": "CC1=NC(F)N(CO)N1", "barrier": 50.2, "reaction_energy": -4.9, "error": 0.6}, {"product": "CC(/N=C/F)OCN=N", "barrier": 63.5, "reaction_energy": 25.6, "error": 0.7}, {"product": "C/C=N/C(F)N(N)C=O", "barrier": 73.2, "reaction_energy": -1.9, "error": 0.7}, {"product": "CC1=N[C-](F)N([NH3+])CO1", "barrier": 79.7, "reaction_energy": 75.9, "error": 0.6, "type": "[1,3] hydrogen shift"}]}

* * *

{"reactant": "CC(C)[C@]12C[C@H]1OCO2", "reactions_kcal_mol": [{"product": "C=CC(=O)C(C)C.C=O", "barrier": 42.7, "reaction_energy": 0.0, "error": 0.4, "type": "loss of formaldehyde"}, {"product": "CC1=C(C(C)C)OCO1", "barrier": 63.8, "reaction_energy": -15.9, "error": 0.4}, {"product": "C=C1OCOC1C(C)C", "barrier": 63.9, "reaction_energy": -15.4, "error": 0.4}, {"product": "CC(C)C1=CC1OCO", "barrier": 76.7, "reaction_energy": 23.9, "error": 0.4}, {"product": "CC(C)C1(OCO)C=C1", "barrier": 78.8, "reaction_energy": 26.8, "error": 0.4}]}

* * *

{"reactant": "C=C(CS)C(C)(Cl)N(C)CC", "reactions_kcal_mol": [{"product": "C/C(Cl)=C(\\C)CS.C=NCC", "barrier": 61.0, "reaction_energy": 12.9, "error": 0.8}, {"product": "C=NC.CC/C(CS)=C(\\C)Cl", "barrier": 96.0, "reaction_energy": 14.5, "error": 0.9}]}

* * *

{"reactant": "CON(C)CNSC", "reactions_kcal_mol": [{"product": "C/N=C/NSC.CO", "barrier": 58.2, "reaction_energy": -26.1, "error": 0.6, "type": "loss of methanol"}, {"product": "C=NCNSC.CO", "barrier": 60.8, "reaction_energy": -15.8, "error": 0.6, "type": "loss of methanol"}, {"product": "C=NC.C[O-].C[S+]=N", "barrier": 66.5, "reaction_energy": 54.9, "error": 2.1}]}

* * *

{"reactant": "C=N[C@H](NN)[C@@H](C)CC", "reactions_kcal_mol": [{"product": "CCC(C)/C=N/C.N=N", "barrier": 47.3, "reaction_energy": 16.4, "error": 0.6}, {"product": "C=N/C=C(/C)CC.NN", "barrier": 74.7, "reaction_energy": 18.0, "error": 0.6}]}